Isomers by computed energy, eV (gas phase, no zero-point energy; best shapes found; ±0.03 eV)

C/C(O)=C1\BCCOC1  0.00
C=CB/C(CO)=C(\C)O  0.34
C=C(BCCO)C(C)=O  0.41
C=C(BCC=O)C(C)O  0.44
C/C(O)=C1\[BH2-]CC=[O+]C1  1.20